Addition, calculated (electronic energies, gas phase; relative to separate molecules; closed-shell steps only; from a machine-learned potential, ±4 kJ/mol)

reaction energy in kJ/mol
- CC(Cl)C(=S)S.N=CNCPS → CC(Cl)C([S-])(S)[NH+](C=N)CPS: +63
- C=C(O)OCCl.C=C=NC#CCl → C=C=N/C=C(\Cl)CC(=O)OCCl: -307
- C[C@@H]1[C@H](N)[C@H]1F.NC#CNCO → C[C@H]1[C@H](F)[C@H]1N[C@@H]([C]N)NCO: -24
- CC(C)N=O.Cc1ccc(F)o1 → C[C@@H](C[C@@]1(C)C=C[C@H](F)O1)N=O: -61
- C/N=C/C(N)O.SPC1=CC1 → C/N=C/[C@@H](N)O[C@@H]1C[C@H]1PS: -147
- CC1=C(Cl)C1Cl.CC1P/C1=N\O → C[C@@H]1P/C1=N\O[C@@]1(C)[C@H](Cl)[C@@H]1Cl: -137
- CB(C)CCS.N#COC1OS1 → CB(C)CCSC(=N)OC1OS1: -123
- C/C=C\Cl.O=NC=C(S)S → CC[C@@H](Cl)[C@@H](N=O)C(=S)S: -104
- C/C(=N/S[O-])SN=[SH+].CC(C)C(=N)Cl → C/C(=N/SOCC(C)C(=N)Cl)SNS: -64
- C1=NPCCC1.COC(Br)ON → CO[C@@H](Br)ON[C@@H]1CCCPN1: -92
- C/C=N/CC#N.SC1=CC1Br → C/C=N/C/C=N/C1C(S)=C1Br: +4